Calculated barriers (electronic energies, gas phase; relative to separate molecules)

Reactant: CC(C)C(=N)Cl.S=C=NC1CC1
Product: CC(C)C(Cl)NC(=S)N=C1CC1
Barrier: 47.8 ± 0.9 kcal/mol

Reactant: C=CC(C#N)OCN(C)N
Product: C=CC(O)C#N.C=[N+](C)[NH-]
Barrier: 39.4 ± 0.7 kcal/mol

Reactant: C=CC(C#N)OCN(C)N
Product: CN1COC(C#N)CCN1
Barrier: 50.6 ± 0.7 kcal/mol

Reactant: C=CC(C#N)OCN(C)N
Product: C=CC(C#N)O/C=[N+](/C)[NH-].[H][H]
Barrier: 68.4 ± 0.7 kcal/mol

Reactant: C=CC(C#N)OCN(C)N
Product: C=CC(C#N)OCN=C.N
Barrier: 75.5 ± 0.7 kcal/mol

Reactant: C[BH2-]O/C(C[SiH3])=[O+]\C
Product: C.CBOC(=O)C[SiH3]
Barrier: 54.6 ± 0.6 kcal/mol

Reactant: C[BH2-]O/C(C[SiH3])=[O+]\C
Product: C.C/[O+]=C1/C[SiH2][BH2-]O1
Barrier: 75.5 ± 0.6 kcal/mol

Reactant: CC1(C)[S+]=C[B-](=O)C1=S
Product: CC1(C)SC(B=O)C1=S
Barrier: 15.1 ± 2.1 kcal/mol

Reactant: CC1(C)[S+]=C[B-](=O)C1=S
Product: CC(C)=C=S.O=BC=S
Barrier: 21.5 ± 2.1 kcal/mol

Reactant: CC1(C)[S+]=C[B-](=O)C1=S
Product: C=C(C)C=S.O=BC=S
Barrier: 61.0 ± 0.7 kcal/mol

Reactant: FC1CC2=C1C2=S
Product: C=C1C(=C=S)C1F
Barrier: 26.0 ± 0.6 kcal/mol

Reactant: CP(Cl)NS.ONC#CCl
Product: CP(Cl)NSC(Cl)[C]NO
Barrier: 17.0 ± 0.8 kcal/mol

Reactant: CP(Cl)NS.ONC#CCl
Product: CP(Cl)N(S)C(Cl)[C]NO
Barrier: 29.9 ± 0.7 kcal/mol

Reactant: CP(Cl)NS.ONC#CCl
Product: CP(NS)C(Cl)=C=NO.Cl
Barrier: 32.5 ± 0.7 kcal/mol

Reactant: CP(Cl)NS.ONC#CCl
Product: CP(Cl)N(S)/C(=C/Cl)NO
Barrier: 43.2 ± 0.7 kcal/mol